Lowest calculated barriers found (gas phase, electronic energies; products apart; closed-shell steps only; from a machine-learned potential)

**CC1C=NC([SiH3])=CC1**

| product | reaction energy (kcal/mol) | barrier (kcal/mol) |
|---|---|---|
| CC1=CN=C([SiH3])CC1 | -0.7 ± 0.6 | 43.3 ± 0.6 |
| CC1C=CC([SiH3])=NC1 | 2.6 ± 0.6 | 44.0 ± 0.6 |
| C[C@@]12CN=C([SiH3])[C@@H]1C2 | 8.1 ± 0.6 | 59.5 ± 0.6 |
| [SiH3]C1=N[C@@H]2C[C@@H]2CC1 | 11.4 ± 0.6 | 63.9 ± 0.6 |
| CC1CC=CN=C1[SiH3] | 2.0 ± 0.6 | 64.7 ± 0.6 |

**C=C(N)C(C)(F)/C=C/N(C)O**

| product | reaction energy (kcal/mol) | barrier (kcal/mol) |
|---|---|---|
| C=N/C=C/C(C)(F)C(=C)N.O | -22.3 ± 0.8 | 62.1 ± 0.8 |
| CC(=N)C(C)(F)/C=C/N(C)O | -4.5 ± 0.8 | 63.2 ± 0.8 |

**NCOC(N)C(=O)Cl**

| product | reaction energy (kcal/mol) | barrier (kcal/mol) |
|---|---|---|
| Cl.NC1OCNC1=O | -2.9 ± 0.6 | 13.6 ± 0.6 |
| N[C@@H]1OCN[C@@]1(O)Cl | -2.0 ± 0.6 | 34.1 ± 0.6 |
| C=O.NC(=O)C(N)Cl | 6.0 ± 0.6 | 35.0 ± 0.6 |
| C=N.NC(O)C(=O)Cl | 18.9 ± 0.6 | 52.4 ± 0.6 |
| Cl.NCOC(N)=C=O | 38.0 ± 0.6 | 53.8 ± 0.6 |
| N=CC(=O)Cl.NCO | 17.8 ± 0.6 | 64.9 ± 0.6 |
| NCO[C@@H]1N[C@@]1(O)Cl | 28.9 ± 0.6 | 70.5 ± 0.6 |

**C#CS/C(=N\O)OCC**

| product | reaction energy (kcal/mol) | barrier (kcal/mol) |
|---|---|---|
| C#CSC(=O)NO.C=C | 11.7 ± 0.6 | 43.0 ± 0.6 |
| C=C1ON=C(OCC)S1 | -31.9 ± 0.6 | 52.5 ± 0.6 |
| C#CSC(=O)N(O)CC | -15.8 ± 0.6 | 54.8 ± 0.6 |
| O/N=C1/OCCC[C]S1 | 18.2 ± 0.6 | 70.4 ± 2.1 |
| C=C1S/C(=N\O)OC1C | -39.2 ± 0.6 | 74.8 ± 2.1 |